Computed reactions, easiest found (gas phase, electronic energies; reactants and products apart; closed-shell steps only; from a machine-learned potential)

# OCC1NCO1.S=C(Cl)C1=CC1

| product | barrier (kcal/mol) | reaction energy (kcal/mol) |
|---|---|---|
| OCC1OC[NH+]1C1C/C1=C(/[S-])Cl | 10.3 ± 0.8 | -14.5 ± 0.8 |
| Cl.S=C(OCC1NCO1)C1=CC1 | 35.5 ± 0.8 | -6.5 ± 0.8 |
| S=C(Cl)C1(OCC2NCO2)CC1 | 42.8 ± 0.8 | -37.1 ± 0.8 |
| OC[C@H]1N[C@H]([C@H]2C/C2=C(/S)Cl)O1 | 46.6 ± 0.9 | -37.8 ± 0.8 |

# C1=C2SCCC12

| product | barrier (kcal/mol) | reaction energy (kcal/mol) |
|---|---|---|
| [C]1C=CCCS1 | 13.6 ± 0.4 | -8.9 ± 0.4 |
| C=C.S=C1C=C1 | 37.3 ± 0.4 | 18.5 ± 0.4 |
| C=CC1CC1=S | 62.7 ± 0.4 | -13.3 ± 0.4 |

# ClC1=NN[SiH2]1.NNC1C=C1

| product | barrier (kcal/mol) | reaction energy (kcal/mol) |
|---|---|---|
| ClC1N=N[SiH2]1.NNC1C=C1 | 33.0 ± 0.7 | 13.4 ± 0.7 |

# C/C(BS)=C(\F)C(C)C

| product | barrier (kcal/mol) | reaction energy (kcal/mol) |
|---|---|---|
| CC(C)[C@H](F)[C@]1(C)BS1 | 51.2 ± 2.1 | 14.2 ± 0.6 |
| C.CC1=C(F)C(C)SB1 | 80.5 ± 0.6 | 0.2 ± 0.6 |

# N#CC1=[N+]([S-])C1.NCC1C=C1

| product | barrier (kcal/mol) | reaction energy (kcal/mol) |
|---|---|---|
| N=C(NCC1C=C1)C1=[N+]([S-])C1 | 45.1 ± 0.8 | -24.9 ± 0.8 |

# CC(C)(C)C[CH+][Si](C)(C)C

| product | barrier (kcal/mol) | reaction energy (kcal/mol) |
|---|---|---|
| CC(C)(C)[CH+]C[Si](C)(C)C | 6.9 ± 0.7 | -28.9 ± 0.7 |
| C[C+](C)CC(C)[Si](C)(C)C | 15.2 ± 0.7 | -20.7 ± 0.7 |

# FC1=CCC(S)O1

| product | barrier (kcal/mol) | reaction energy (kcal/mol) |
|---|---|---|
| O=C(F)CCC=S | 32.3 ± 0.5 | -18.5 ± 0.5 |
| [O-]/C(F)=C\CC=[SH+] | 41.4 ± 2.1 | 38.2 ± 2.1 |
| O/C(F)=C\CC=S | 43.5 ± 0.5 | 3.9 ± 0.5 |
| Fc1ccco1.S | 61.0 ± 0.6 | 6.6 ± 0.5 |
| C/C=C(/F)OC=S | 62.6 ± 0.5 | 8.0 ± 0.5 |

# CCC(C)(N)CP

| product | barrier (kcal/mol) | reaction energy (kcal/mol) |
|---|---|---|
| C=C(C)CC.NP | 60.1 ± 0.5 | 15.2 ± 0.5 |
| CC/C(C)=C\P.N | 62.9 ± 0.5 | 14.6 ± 0.5 |
| CC/C(C)=C/P.N | 65.3 ± 0.5 | 14.7 ± 0.5 |
| CCC(C)=N.CP | 78.4 ± 0.5 | 14.1 ± 0.5 |
| CC.CC(=N)CP | 83.9 ± 2.1 | 14.7 ± 0.5 |

# C/C(=C\Cl)C(O)[SiH3]

| product | barrier (kcal/mol) | reaction energy (kcal/mol) |
|---|---|---|
| C/C(=C\O)C([SiH3])Cl | 53.5 ± 0.5 | -4.6 ± 0.5 |
| C[C@]1(CCl)[SiH2][C@@H]1O | 56.5 ± 0.5 | 10.2 ± 0.5 |

# CNC(=O)OC(C)N

| product | barrier (kcal/mol) | reaction energy (kcal/mol) |
|---|---|---|
| CC=N.CNC(=O)O | 25.2 ± 0.6 | 17.2 ± 0.6 |
| C=CN.CNC(=O)O | 37.3 ± 0.6 | 20.2 ± 0.6 |
| C/N=C(/O)OC(C)N | 53.7 ± 0.6 | 22.8 ± 0.6 |
| CC(N)O.CN=C=O | 59.8 ± 0.6 | 27.4 ± 0.6 |

# CC[C@](O)(S)[C@H](O)CO

| product | barrier (kcal/mol) | reaction energy (kcal/mol) |
|---|---|---|
| CCC(=S)C(O)CO.O | 47.7 ± 0.6 | 10.3 ± 0.6 |
| CCC(=O)C(O)CO.S | 49.1 ± 0.6 | 6.2 ± 0.6 |

# CCC[C@H](N)[C@H]([SiH3])CN

| product | barrier (kcal/mol) | reaction energy (kcal/mol) |
|---|---|---|
| CCC/C=C(\[SiH3])CN.N | 62.7 ± 0.6 | 13.2 ± 0.6 |
| C=C([SiH3])C(N)CCC.N | 66.3 ± 0.7 | 14.0 ± 0.6 |
| CC/C=C/C([SiH3])CN.N | 74.5 ± 0.6 | 14.4 ± 0.6 |
| CCCC=N.NCC[SiH3] | 100.3 ± 0.6 | 17.9 ± 0.6 |
| C=N.CCCC(N)C[SiH3] | 102.7 ± 0.7 | 21.6 ± 0.6 |